Computed reactant, transition state and product (electronic energies, gas phase; machine-learned potential, ±0.6 kcal/mol)

CC1(PS)CCSC1=O → CC1CCSC1=O.P=S

Start (Å)
C -0.15 -0.24 -1.35
C -0.14 0.37 0.05
P 0.56 2.10 0.14
S 2.52 1.87 -0.61
C 0.54 -0.54 1.07
C -0.45 -1.65 1.44
S -2.07 -0.85 1.55
C -1.59 0.51 0.50
O -2.33 1.40 0.17
H -0.71 0.40 -2.04
H 0.87 -0.35 -1.72
H -0.62 -1.22 -1.34
H -0.06 2.60 -1.02
H 2.24 1.45 -1.85
H 1.47 -0.96 0.67
H 0.79 0.03 1.97
H -0.21 -2.09 2.40
H -0.49 -2.43 0.68

Saddle point (Å), 65.4 kcal/mol above the start
C -0.07 -0.08 -1.57
C -0.05 0.27 -0.08
P 0.42 2.38 0.46
S 2.37 2.37 -0.15
C 0.70 -0.70 0.82
C -0.28 -1.77 1.27
S -1.85 -0.92 1.57
C -1.49 0.39 0.43
O -2.29 1.21 0.07
H -0.75 0.58 -2.10
H 0.92 0.01 -2.00
H -0.41 -1.11 -1.70
H -0.30 2.72 -0.72
H 1.02 1.13 -0.27
H 1.55 -1.14 0.30
H 1.08 -0.16 1.69
H 0.04 -2.25 2.19
H -0.44 -2.53 0.51

Product (Å), 15.0 kcal/mol from the start
C -0.24 -0.08 -1.46
C 0.32 0.05 -0.04
P -0.21 3.78 0.37
S 1.69 3.52 0.17
C 0.90 -1.25 0.50
C -0.27 -2.12 0.96
S -1.44 -0.99 1.75
C -0.82 0.42 0.88
O -1.30 1.53 1.02
H -0.69 0.86 -1.78
H 0.57 -0.32 -2.15
H -1.00 -0.85 -1.52
H -0.72 3.27 -0.87
H 1.05 0.86 -0.02
H 1.50 -1.77 -0.26
H 1.54 -1.04 1.35
H 0.04 -2.87 1.68
H -0.76 -2.62 0.13

Changing bonds at start, saddle and product (Å; atoms numbered as listed): C2-P3 1.87, 2.22, 3.79; S4-H14 1.34, 1.83, 2.75; C2-H14 3.23, 1.39, 1.09